Computed activation energies (gas phase, electronic energies; relative to separate molecules; ±0.8 kcal/mol)

reaction, barrier (kcal/mol)
CCO.FCc1ccncc1 >> CCOC1C=C(CF)C=CN1  44.8
CCO.FCc1ccncc1 >> CCOC1(CF)C=CNC=C1  64.0
CCO.FCc1ccncc1 >> CCOC1CN=CC=C1CF  68.4
CCO.FCc1ccncc1 >> OCCC1C=C(CF)CC=N1  72.2
CCO.FCc1ccncc1 >> OCCC1C=NCC=C1CF  73.6